Easiest reactions found, calculated (gas phase, electronic energies; reactants and products apart; closed-shell steps only; from a machine-learned potential)

Start: C[C@@H]1CNPC=N[C@]1(C)O
- CC(=O)C(C)CNPC=N: Ea = 40.4 ± 0.7 kcal/mol, ΔE 2.1 ± 0.7 kcal/mol
- C=NP/C=N\C(C)(O)CC: Ea = 103.1 ± 0.7 kcal/mol, ΔE 18.9 ± 0.7 kcal/mol


Start: [SiH3]CC1=CSC(Cl)C1
- Cl.[SiH3]Cc1ccsc1: Ea = 36.1 ± 0.6 kcal/mol, ΔE -2.2 ± 0.6 kcal/mol
- Cl[C@@H]1C[C@@]2(C[SiH2]2)CS1: Ea = 60.4 ± 0.6 kcal/mol, ΔE 13.2 ± 0.6 kcal/mol
- [SiH3]C/C(C=S)=C/CCl: Ea = 75.8 ± 0.6 kcal/mol, ΔE 16.6 ± 0.6 kcal/mol
- [SiH3]CC(C=S)/C=C/Cl: Ea = 76.9 ± 0.6 kcal/mol, ΔE 23.1 ± 0.6 kcal/mol
- [SiH3]CC(C=S)/C=C\Cl: Ea = 84.5 ± 0.6 kcal/mol, ΔE 22.9 ± 0.6 kcal/mol


Start: C=C(Cl)C(OCC)[SiH2]O
- C/C(Cl)=C\[SiH2]O.CC=O: Ea = 43.4 ± 0.7 kcal/mol, ΔE -1.3 ± 0.6 kcal/mol
- C=C(Cl)C[SiH](O)OCC: Ea = 57.2 ± 0.6 kcal/mol, ΔE -48.9 ± 0.6 kcal/mol
- C=C=C(OCC)[SiH2]O.Cl: Ea = 67.5 ± 0.6 kcal/mol, ΔE 25.2 ± 0.6 kcal/mol
- C=C[C@@H](OCC)[Si@H](O)Cl: Ea = 77.6 ± 0.6 kcal/mol, ΔE -39.2 ± 0.6 kcal/mol
- CCO[C@@H]1[SiH2]OC[C@H]1Cl: Ea = 87.5 ± 0.6 kcal/mol, ΔE -2.1 ± 0.6 kcal/mol


Start: O[C@@]12C=C(Cl)[C@@H]1C2
- OC1=CC(Cl)=CC1: Ea = 21.0 ± 0.5 kcal/mol, ΔE -49.4 ± 0.5 kcal/mol
- C=C1C(O)=CC1Cl: Ea = 58.1 ± 2.1 kcal/mol, ΔE -25.1 ± 0.5 kcal/mol


Start: O=C1C(CF)=C[C@@H](O)[C@@]1(O)F
- O[C@@H]1C=C(CF)[C@@]2(O)O[C@@]12F: Ea = 43.1 ± 0.8 kcal/mol, ΔE 30.1 ± 0.8 kcal/mol
- F.O=C1C(=O)C(O)C=C1CF: Ea = 50.3 ± 0.8 kcal/mol, ΔE 14.4 ± 0.8 kcal/mol
- O=C/C=C(CF)\C(O)=C(/O)F: Ea = 64.8 ± 0.8 kcal/mol, ΔE 22.5 ± 0.8 kcal/mol
- O=C1[C@H](CF)[C@H]2O[C@H]2[C@@]1(O)F: Ea = 72.5 ± 0.8 kcal/mol, ΔE 17.4 ± 0.8 kcal/mol
- O=C(F)C(=O)/C(=C\CO)CF: Ea = 90.5 ± 0.8 kcal/mol, ΔE 11.7 ± 0.8 kcal/mol
- OC1=CC(CF)=C(O)C1(O)F: Ea = 92.7 ± 0.8 kcal/mol, ΔE 13.9 ± 0.8 kcal/mol


Start: C=CN(C)C(C)C
- C/C=N/C.C=CC: Ea = 55.3 ± 0.5 kcal/mol, ΔE 15.7 ± 0.5 kcal/mol
- C=CC.C=CNC: Ea = 75.5 ± 0.5 kcal/mol, ΔE 20.1 ± 0.5 kcal/mol


Start: CC#C[C@@]1(CCC)C[C@@]1(C)O
- CCCC1=C=C(C)CC1(C)O: Ea = 66.8 ± 2.0 kcal/mol, ΔE 22.0 ± 0.5 kcal/mol
- CC#CC(C)(CCC)C(C)=O: Ea = 67.0 ± 2.0 kcal/mol, ΔE -19.6 ± 0.4 kcal/mol


Start: C=C(C)SCNN
- C=NN.CC(C)=S: Ea = 31.0 ± 0.5 kcal/mol, ΔE 9.4 ± 0.5 kcal/mol
- CC1(C)NNCS1: Ea = 56.5 ± 0.6 kcal/mol, ΔE -18.7 ± 0.5 kcal/mol
- C=C(C)SC=N.N: Ea = 66.4 ± 0.5 kcal/mol, ΔE -13.2 ± 0.5 kcal/mol
- C=C=C.NNCS: Ea = 92.5 ± 0.5 kcal/mol, ΔE 36.3 ± 0.5 kcal/mol


Start: CC(C)C(F)P
- CC(C)C=P.F: Ea = 52.0 ± 0.4 kcal/mol, ΔE 10.3 ± 0.4 kcal/mol
- CC(C)=CP.F: Ea = 59.7 ± 0.4 kcal/mol, ΔE 9.3 ± 0.4 kcal/mol
- CC(C)=CF.P: Ea = 71.4 ± 0.4 kcal/mol, ΔE 21.4 ± 0.4 kcal/mol
- CCC.FC=P: Ea = 91.9 ± 0.5 kcal/mol, ΔE 25.8 ± 0.4 kcal/mol
- CC1(C)PC1F.[H][H]: Ea = 93.4 ± 2.0 kcal/mol, ΔE 33.6 ± 0.4 kcal/mol
- C/C=C/P.CF: Ea = 105.0 ± 0.4 kcal/mol, ΔE 25.5 ± 0.4 kcal/mol


Start: C#CC(=C)NN.O=C1NC1CF
- NNC1=C=CO[C@@]2(C1)N[C@H]2CF: Ea = 24.3 ± 0.8 kcal/mol, ΔE -14.5 ± 0.8 kcal/mol


Start: C/C(=C/ON)C(C)S
- CC1=COSC1C.N: Ea = 52.2 ± 2.1 kcal/mol, ΔE -23.0 ± 0.6 kcal/mol
- C[C@@H]1S[C@]1(C)CON: Ea = 58.6 ± 0.6 kcal/mol, ΔE -3.1 ± 0.6 kcal/mol
- C=C/C(C)=C\ON.S: Ea = 61.3 ± 2.1 kcal/mol, ΔE 18.2 ± 0.6 kcal/mol


Start: CO[C@@H](N)[C@@H]1CSN1C
- CN1SCC1C=N.CO: Ea = 60.0 ± 0.6 kcal/mol, ΔE 18.4 ± 0.6 kcal/mol